Computed reactions, easiest found (gas phase, no zero-point energy; products apart; closed-shell steps only; machine-learned potential, ±0.5 kcal/mol)

product, reaction energy, barrier (kcal/mol)

Reactions of CN(C=O)CCCl
C/N=C/O.C=CCl	33.6	64.0
C=CN(C)C=O.Cl	14.1	65.6
CO/C=N/CCCl	17.1	73.7
C/N=C\O.C=CCl	37.1	76.6
CCN(C)C(=O)Cl	-5.1	81.2
C=CCl.CNC=O	22.1	84.3
CNCCCl.[C-]#[O+]	16.7	86.1
CN1C[C@@H](Cl)[C@H]1O	25.2	86.2
C/N=C\CCl.[C-]#[O+].[H][H]	50.7	91.9
C=NCCCl.C=O	42.9	92.4
C=NC.O=CCCl	39.9	103.1